Isomers, calculated energies in kcal/mol (gas phase, no zero-point energy; best shapes found; machine-learned potential)

C=C(O)CC(=O)O  0.0
C=C(O)COC=O  14.8 ± 0.3
O=C/C=C(/O)CO  21.1 ± 0.3
OC1=CC(O)OC1  22.4 ± 0.3
COC(O)C=C=O  33.2 ± 0.3

CC[SiH2]SC(C)Cl  0.0
C[C@@H](Cl)S[C@H](C)[SiH3]  23.5 ± 0.5
CCSC(Cl)C[SiH3]  23.8 ± 0.5
C[C@@H](SCl)[C@H](C)[SiH3]  27.9 ± 0.5

CC1(N)CNCNN1C=O  0.0
C[C@]1(N)CN2CNN1[C@H]2O  12.8 ± 0.7
C=C(N)N1NCN(C)C1O  18.3 ± 0.7

C=C([SiH3])/C=C/CN  0.0
NCC1C=C([SiH3])C1  9.6 ± 0.5
NCC/C=C1/C[SiH2]1  18.6 ± 0.5